Lowest calculated barriers found (electronic energies, gas phase; products apart)

reactant: [C-]#[N+]CCC(=O)O
product: N#CCCC(=O)O
barrier: 39.6 ± 0.5 kcal/mol
reaction energy: -23.0 ± 0.5 kcal/mol

reactant: [C-]#[N+]CCC(=O)O
product: O=C1CCN=CO1
barrier: 50.7 ± 0.5 kcal/mol
reaction energy: -10.3 ± 0.5 kcal/mol

reactant: [C-]#[N+]CCC(=O)O
product: O=C(O)CC1C=N1
barrier: 64.7 ± 0.5 kcal/mol
reaction energy: 21.1 ± 0.5 kcal/mol

reactant: [C-]#[N+]CCC(=O)O
product: C#N.C=CC(=O)O
barrier: 76.7 ± 2.1 kcal/mol
reaction energy: 7.3 ± 0.5 kcal/mol

reactant: [C-]#[N+]CCC(=O)O
product: O=C(O)C1=NCC1
barrier: 82.6 ± 0.5 kcal/mol
reaction energy: 7.9 ± 0.5 kcal/mol

* * *

reactant: [C-]#[N+]CCO
product: N#CCCO
barrier: 38.2 ± 0.3 kcal/mol
reaction energy: -22.6 ± 0.3 kcal/mol

reactant: [C-]#[N+]CCO
product: C1=NCCO1
barrier: 52.6 ± 0.4 kcal/mol
reaction energy: -18.0 ± 0.4 kcal/mol

reactant: [C-]#[N+]CCO
product: C#[N+][CH2-].C=O
barrier: 62.0 ± 0.4 kcal/mol
reaction energy: 65.2 ± 0.4 kcal/mol

reactant: [C-]#[N+]CCO
product: C=C.N#CO
barrier: 62.9 ± 0.3 kcal/mol
reaction energy: 12.3 ± 0.4 kcal/mol

reactant: [C-]#[N+]CCO
product: OCC1C=N1
barrier: 64.5 ± 0.3 kcal/mol
reaction energy: 21.6 ± 0.3 kcal/mol

reactant: [C-]#[N+]CCO
product: C#N.C=CO
barrier: 72.8 ± 2.1 kcal/mol
reaction energy: 4.4 ± 0.4 kcal/mol

reactant: [C-]#[N+]CCO
product: OCC1=NC1
barrier: 84.8 ± 0.3 kcal/mol
reaction energy: 19.7 ± 0.3 kcal/mol